CSC(=O)CCl with 10 partners: lowest calculated barriers found (gas phase, no zero-point energy; reactants and products apart; ±3 kJ/mol)

- acetic acid → CSC(O)(CCl)OC(C)=O (barrier 69 kJ/mol, reaction energy 7 kJ/mol)
- hydrogen bromide → CSC(O)(Br)CCl (barrier 76 kJ/mol, reaction energy -3 kJ/mol)
- vinyl alcohol → CSC(O)(CCl)CC=O (barrier 96 kJ/mol, reaction energy -57 kJ/mol)
- hydrogen chloride → CSC(O)(Cl)CCl (barrier 98 kJ/mol, reaction energy 5 kJ/mol)
- N,N-dimethylvinylamine → CS/C(=C\Cl)OC(C)N(C)C (barrier 115 kJ/mol, reaction energy 15 kJ/mol)
- hydrazine → CSC(O)(CCl)NN (barrier 134 kJ/mol, reaction energy -34 kJ/mol)
- hydroxylamine → CS.O=C(CCl)NO (barrier 140 kJ/mol, reaction energy -17 kJ/mol)
- methanol → COC(=O)CCl.CS (barrier 146 kJ/mol, reaction energy -19 kJ/mol)
- 1-methoxybutadiene → CO[C@@H]1C=CCO[C@]1(CCl)SC (barrier 150 kJ/mol, reaction energy -40 kJ/mol)
- 2-methoxybutadiene → C=C=C(CC(O)(CCl)SC)OC (barrier 195 kJ/mol, reaction energy 43 kJ/mol)